Loss of formaldehyde, calculated barrier and reaction energy (electronic energies, gas phase; products apart; closed-shell steps only; from a machine-learned potential, ±0.7 kcal/mol)

barrier, reaction energy in kcal/mol
O=C=C=CSCO | C=O.O=C=C=CS | 60.6 | 22.7
CC1=NC(CO)=C(C)C(C)[SiH2]1 | C=O.CC1=CN=C(C)[SiH2]C1C | 104.2 | 20.8
COC1(C)C(F)=C1C(F)=C=O | C=O.CC1=C(F)C1C(F)=C=O | 49.2 | 15.7
COC1(C)C(F)=C1C(F)=C=O | C=O.CC1=C(C(F)=C=O)C1F | 44.0 | 0.0
CC#CC(CO)NC | C=O.CC#CCNC | 93.1 | 23.5
COC(=C=O)OCCN | C=O.NCCOC#CO | 64.2 | 36.5